Addition, calculated barrier and reaction energy (gas phase, electronic energies; relative to separate molecules; closed-shell steps only)

(barrier, reaction energy; kJ/mol)
CC(=O)C1CO1.O=CO → C[C@@](O)(OC=O)[C@H]1CO1: 45 ± 2, -36 ± 2
CBNC1=CC1.FC1=NCC=C1 → CBNC1(C2C=CN=C2F)CC1: 76 ± 4, -186 ± 4
C#[N+][O-].NC1CO1 → O/N=C\NC1CO1: 83 ± 2, -124 ± 2
CC1=C2PC12C.CCN1CC1=O → CC[N+]1(P2[C-]3C(C)C32C)CC1=O: 146 ± 4, 27 ± 4
C=CC1CO1.CC(=O)O → CC(=O)O[C@@H](C)[C@@H]1CO1: 148 ± 2, -71 ± 2
C#C[SiH3].OCPNCS → C=C([SiH3])P(CO)NCS: 150 ± 3, -146 ± 3
NC(P)C(=O)F.NNC(=O)F → N/N=C(/F)O[C@@](O)(F)[C@H](N)P: 197 ± 3, 79 ± 3
C1=CCC=C1.N#CC1CO1 → N#C[C@@]1([C@@H]2C=CCC2)CO1: 200 ± 3, -102 ± 3
C=C/C=C\OC.COCC1CO1 → COC/C=C\CCOCC1CO1: 242 ± 9, -73 ± 2
CP(C)C.c1cc(C2CO2)ccn1 → CP(C)C[C@@H]1C=NCC=C1[C@H]1CO1: 299 ± 4, 47 ± 4